Calculated reactions, lowest barriers found (gas phase, electronic energies; reactants and products apart; closed-shell steps only; machine-learned potential)

reaction, barrier, reaction energy (kJ/mol)
C=C1N=CC1O.CC(Cl)C(=N)N>>C=C1N[C@@H](NC(=N)[C@H](C)Cl)[C@@H]1O  114 ± 4  -111 ± 4
CNCCC#C/N=C/F>>C=C=C/N=C/F.C=NC  210 ± 3  79 ± 3
CNCCC#C/N=C/F>>CNC1CC1=C=NCF  297 ± 3  50 ± 3
CNCCC#C/N=C/F>>CNCC=C=C=NCF  333 ± 3  38 ± 3
CCC1[SiH2]CCN1C>>CCC1[SiH-]CC[NH+]1C  260 ± 2  169 ± 2
CCC1[SiH2]CCN1C>>CCC1[SiH2][CH-]C[NH+]1C  264 ± 2  219 ± 2
CCC1[SiH2]CCN1C>>CCC1[SiH2]C[CH-][NH+]1C  336 ± 2  235 ± 2
CCC1[SiH2]CCN1C>>CCC(=[SiH2])N(C)CC  451 ± 2  150 ± 2
SCC1(Br)BOC=N1>>OBC1(Br)CSC=N1  227 ± 2  -55 ± 2
SCC1(Br)BOC=N1>>BrC1CSBOC=N1  257 ± 2  -52 ± 2
NC(=O)CCl>>N=C(O)CCl  198 ± 1  51 ± 1
NC(=O)CCl>>N/C(O)=C\Cl  269 ± 2  97 ± 1
NC(=O)CCl>>N.O=C=CCl  335 ± 1  192 ± 2
NC(=O)CCl>>CCl.N=C=O  370 ± 2  66 ± 2
CCOC(N)=C=NC>>C/N=C\C(N)=O.C=C  159 ± 2  -76 ± 2
CCOC(N)=C=NC>>CCO.CN=C=C=N  268 ± 2  123 ± 3
CCOC(N)=C=NC>>CCOC(C)(N)C#N  305 ± 3  -162 ± 2
CC(O)C=C=C=C(Cl)CN>>C#C/C=C(/Cl)CN.C=CO  238 ± 3  63 ± 3
CC(O)C=C=C=C(Cl)CN>>CC1C=C(/C=C(/Cl)CN)O1  323 ± 3  -53 ± 3
CC(O)C=C=C=C(Cl)CN>>NC[C@@H](Cl)C#C[C@H]1C[C@H]1O  333 ± 3  10 ± 3
CC(O)C=C=C=C(Cl)CN>>C=C=C=C(Cl)CN.CC=O  358 ± 3  64 ± 3
FC1(/C=C\S)CO1>>OC/C(F)=C\C=S  93 ± 2  -43 ± 2
FC1(/C=C\S)CO1>>F.S=C/C=C1\CO1  147 ± 2  75 ± 2
FC1(/C=C\S)CO1>>FC1=C[CH-][SH+]OC1  195 ± 2  157 ± 2
FC1(/C=C\S)CO1>>OC1(F)C=CSC1  228 ± 2  -147 ± 2
FC1(/C=C\S)CO1>>OCC(F)=C=CS  232 ± 2  38 ± 2
FC1(/C=C\S)CO1>>O=C(/C=C\S)CF  250 ± 2  -98 ± 2
CS(=O)CC(N)=O>>C[S+](O)/C=C(/N)[O-]  204 ± 2  81 ± 2
CS(=O)CC(N)=O>>CS(=O)CC(=N)O  204 ± 2  59 ± 2
CS(=O)CC(N)=O>>C[S+](O)/C=C(\N)[O-]  210 ± 2  109 ± 2
CS(=O)CC(N)=O>>[CH2-][S+](O)CC(N)=O  221 ± 2  127 ± 2
CS(=O)CC(N)=O>>N=C=O.[CH2-][S+](C)O  227 ± 2  196 ± 2
CS(=O)CC(N)=O>>[CH2-][S+](C)OC(N)=O  244 ± 2  95 ± 2
CS(=O)CC(N)=O>>CS(=O)/C=C(\N)O  249 ± 2  84 ± 2
FC(F)(F)c1ccc(-c2ccno2)cc1>>N=C=CC(=O)c1ccc(C(F)(F)F)cc1  255 ± 4  -9 ± 4
C=C=NSC.CN1NSC1=O>>CS/N=C(/C)N1SC(=O)N1C  163 ± 3  -145 ± 3
N#Cc1cc(C=O)no1>>N#CC(=O)C=C=NC=O  235 ± 9  -3 ± 3
N#Cc1cc(C=O)no1>>N#CC(=O)C=C=N.[C-]#[O+]  303 ± 3  -14 ± 3
N#Cc1cc(C=O)no1>>N#CC#CC(C=O)N=O  437 ± 3  266 ± 3